Computed reactions, easiest found (gas phase, electronic energies; products apart; closed-shell steps only)

Start: CCCOC(C)CF
  C=C(C)OCCC.F   ΔE = 5.4 ± 0.6 kcal/mol, barrier 65.9 ± 0.6 kcal/mol
  C=CCF.CCCO   ΔE = 19.7 ± 0.6 kcal/mol, barrier 69.5 ± 0.6 kcal/mol
  C/C=C\F.CCCO   ΔE = 16.6 ± 0.6 kcal/mol, barrier 74.8 ± 0.6 kcal/mol
  CCCOC(F)CC   ΔE = -10.3 ± 0.6 kcal/mol, barrier 82.9 ± 0.6 kcal/mol
Start: C#C[C@@H](O)[C@@H]1C=C(CC=S)C1
  C#CC(O)/C=C\C(=C)CC=S   ΔE = -3.7 ± 0.8 kcal/mol, barrier 38.8 ± 0.8 kcal/mol
  C#C[C@@H](O)[C@H]1CC2=CCS[C@H]21   ΔE = -13.9 ± 0.8 kcal/mol, barrier 45.0 ± 0.8 kcal/mol
  C#CC=O.S=CCC1C=CC1   ΔE = 20.8 ± 0.8 kcal/mol, barrier 49.3 ± 0.8 kcal/mol
  C#C[C@H]1O[C@@H]2[C@@H](CC=S)C[C@@H]21   ΔE = 8.0 ± 0.8 kcal/mol, barrier 71.4 ± 0.8 kcal/mol
  OC1=C=C[C@]2(CC=S)C[C@H]1C2   ΔE = 12.4 ± 0.8 kcal/mol, barrier 75.5 ± 0.8 kcal/mol
  OC1=CC[C@H]2C(CC=S)=C[C@@H]12   ΔE = -36.0 ± 0.8 kcal/mol, barrier 84.0 ± 0.8 kcal/mol
  C#CC=O.S=CCC1=CCC1   ΔE = 18.6 ± 0.8 kcal/mol, barrier 93.1 ± 0.8 kcal/mol
Start: OCN1CCC1N=S
  O/C=N/CC/C=N/S   ΔE = -36.6 ± 2.1 kcal/mol, barrier 22.4 ± 2.1 kcal/mol
  C1CN2COSNC12   ΔE = -20.2 ± 2.1 kcal/mol, barrier 40.2 ± 2.1 kcal/mol
  C=O.S=NC1CCN1   ΔE = 19.4 ± 2.1 kcal/mol, barrier 46.0 ± 2.1 kcal/mol
  OCN1CC/C1=N\S   ΔE = -28.7 ± 2.1 kcal/mol, barrier 47.5 ± 2.1 kcal/mol